Computed barriers and reaction energies (gas phase, no zero-point energy; products apart; machine-learned potential)

COC(=O)[CH:2](C=[CH2:1])/[S+:3]=C/[CH:4]=[B-](O)O → COC(=O)/[CH:2]=C/[CH2:1][CH:4](C=[S:3])B(O)O ([3,3] sigmatropic shift): broken C2–S3; formed C1–C4; activation energy 127 ± 4 kJ/mol; energy change -1 ± 4 kJ/mol

C=CC(/[S+]=[CH:1]/[CH:2]=[B-](O)[OH:3])C(=O)OC → C=C[C@@H](S[CH2:1][C@@H:2]1B(O)[O:3]1)C(=O)OC (rearrangement): broken O3–H4; formed C1–H4, C2–O3; activation energy 313 ± 4 kJ/mol; energy change +153 ± 4 kJ/mol

COC([CH:3](/[S+]=C/C=[B-](O)O)[CH:2]=[CH2:1])=[O:4] → CO/C(=[CH:3]/[S+]=C/C=[B-](O)O)[OH:4].[CH:1]#[CH:2] (loss of acetylene): broken C1–H5, C2–C3; formed O4–H5; activation energy 350 ± 4 kJ/mol; energy change +262 ± 4 kJ/mol

* * *

CCC1(C)[PH:1][CH2:2][O:3][S:4]1 → CCC(C)([P:1]=[CH2:2])[SH:4]=[O:3] (rearrangement): broken P1–H5, C2–O3; formed S4–H5; activation energy 195 ± 2 kJ/mol; energy change +82 ± 2 kJ/mol

CCC1(C)S[O:3][CH2:2][PH:1]1 → CCC(C)(S[OH:3])[P:1]=[CH2:2] (rearrangement): broken P1–H4, C2–O3; formed O3–H4; activation energy 230 ± 2 kJ/mol; energy change +30 ± 2 kJ/mol

CC[C:1]1([CH3:2])PCO[S:3]1 → CC[C:1](PCO[SH:3])=[CH2:2] (rearrangement): broken C1–S3, C2–H4; formed S3–H4; activation energy 291 ± 9 kJ/mol; energy change +97 ± 2 kJ/mol

* * *

C=C[CH2:2]N(C)/C=[CH:1]/c1ccncc1 → C=C[CH-:2]/[N+](C)=C\[CH2:1]c1ccncc1 ([1,4] hydrogen shift): broken C2–H3; formed C1–H3; activation energy 201 ± 4 kJ/mol; energy change +101 ± 4 kJ/mol

C=CCN(/[CH:1]=C/c1ccncc1)[CH3:2] → C=CC[N+]([CH2:1]C=C1C=C[N-]C=C1)=[CH2:2] ([1,3] hydrogen shift): broken C2–H3; formed C1–H3; activation energy 365 ± 9 kJ/mol; energy change +258 ± 5 kJ/mol